Computed barriers for different R in [R]CC#N with formic acid (addition) (gas phase, electronic energies; relative to separate molecules; lowest routes found; from a machine-learned potential, ±0.03 eV)

R = chloromethyl: N#CCCCl.O=CO → OC(O)N=C=CCCl

| R | barrier (eV) | reaction energy (eV) |
|---|---|---|
| methoxycarbonyl | 1.79 | 0.90 |
| cyanomethyl | 1.91 | 1.16 |
| phenyl | 1.96 | 1.01 |
| fluoromethyl | 2.00 | 1.16 |
| dimethylphosphino | 2.00 | 1.11 |
| bromo | 2.01 | 1.17 |
| difluoromethyl | 2.03 | 1.13 |
| trifluoromethoxy | 2.09 | 1.24 |
| chloromethyl | 2.11 | 1.16 |
| isopropyl | 2.11 | 1.21 |
| H | 2.13 | 1.25 |
| methoxymethyl | 2.13 | 1.20 |
| acetoxy | 2.18 | 1.29 |
| fluoro | 2.18 | 1.35 |